Loss of methanol, calculated barrier (electronic energies, gas phase; closed-shell steps only)

(barrier; kJ/mol)
- CC/N=C/CC(=O)OC → CC/N=C/C=C=O.CO: 303 ± 3
- COC=C=C(C=N)CCCl → C#CC(=C=N)CCCl.CO: 347 ± 3
- COC(C)(N)N(C)N → CC(=N)N(C)N.CO: 165 ± 2
- CCC(C)(OC)SC=O → C/C=C(/C)SC=O.CO: 307 ± 3
- COC([O-])(O)CBr → CO.[O-]/C(O)=C\Br: 86 ± 2
- COC1NC(=C(\C)O)/C1=C\N → C/C(O)=C1N=CC\1=C\N.CO: 236 ± 3
- COC([O-])(O)CBr → CO.O=C([O-])CBr: 48 ± 2
- OCC1C=NCC1 → C1=CN=CC1.CO: 324 ± 9
- COC(C)(C)C(C)(C)Br → C=C(C)C(C)(C)Br.CO: 269 ± 3
- C/C=C(\CF)C(Br)(CO)OC → C/C=C(CF)/C(Br)=C\O.CO: 323 ± 3
- CPCC(CO)/C(C)=C(/C)O → CO.CPC/C=C(/C)C(C)=O: 299 ± 3
- COC(CF)(CF)C(C)P → CC(P)/C(=C/F)CF.CO: 310 ± 3